Computed reactions, easiest found (electronic energies, gas phase; products apart)

{
  "reactant": "CSC(O)C(=O)CCl",
  "reactions_kcal_mol": [
    {
      "product": "C=S.O/C=C(/O)CCl",
      "barrier": 48.6,
      "reaction_energy": 39.1,
      "error": 0.6
    },
    {
      "product": "CS.O=CC(=O)CCl",
      "barrier": 52.1,
      "reaction_energy": 21.6,
      "error": 0.6,
      "type": "loss of methanethiol"
    },
    {
      "product": "CS/C(O)=C(\\O)CCl",
      "barrier": 70.6,
      "reaction_energy": 7.8,
      "error": 0.6,
      "type": "[1,3] hydrogen shift"
    },
    {
      "product": "CSC(O)/C(O)=C\\Cl",
      "barrier": 71.4,
      "reaction_energy": 13.1,
      "error": 0.6,
      "type": "[1,3] hydrogen shift"
    },
    {
      "product": "CCl.CSC=O.[C-]#[O+]",
      "barrier": 72.9,
      "reaction_energy": 10.9,
      "error": 0.6
    },
    {
      "product": "CSC=O.O=CCCl",
      "barrier": 82.9,
      "reaction_energy": 13.4,
      "error": 2.1
    }
  ]
}